Isomers by computed energy, kJ/mol (electronic energies, gas phase; best shapes found; ±3 kJ/mol)

CCC1=C(C)C(O)=NCC1O  0
CCC1=C(O)CNC(O)=C1C  44
CC1=C(O)NCC(O)C12CC2  85
CCC(=C=O)/C(C)=C(/O)NC  114
CCC1=C(O)C[NH2+]C([O-])=C1C  119
CCC1=C(C)C(O)=[NH+][CH-]C1O  141

CNC(=C=C=N)C[SiH3]  0
C/N=C(\C#CN)C[SiH3]  5
CNC(=C=C=[NH2+])C[SiH2-]  139

C/C=C/C(=N)CN  0
C/C=C/C1(N)CN1  73
C=[NH+][C-](N)/C=C/C  132

C=C/N=C(/O)COC=C  0
C=C/N=C(\O)COC=C  2
C=C=NC(O)(C=C)CO  32
C=C=N[C@]1(O)CO[C@@H]1C  59

C=C(C)COP  0
CC1(CO)CP1  3
C/C(=C/O)CP  7
C=C(CO)CP  28
CC1(CP)CO1  57

C=N[C@H](C=O)[C@H](C)N  0
C/N=C(\C=O)C(C)N  0
C=N[C@]1([C@H](C)N)CO1  59

CCN(O)C(=O)SC  0
CCO/C(=N/O)SC  72
CCN([O-])C(=O)[SH+]C  178

C=C[C@H]1CO[C@H](CO)S1  0
C=CC(CO)S/C=C\O  25
OC/C=C\CC(O)C=S  29
OC/C=C/CC(O)C=S  33
C[C@H]1OC[C@H]1S/C=C\O  56

CC(C)/C=C/S/C=C/CON=O  0
C=CC(S/C=C/C(C)C)[N+](=O)[O-]  5
C=CC(ON=O)S/C=C/C(C)C  10
C=CC(N=O)S(=O)/C=C/C(C)C  52
C=C/C=[N+](\[O-])OC(C=S)C(C)C  57

CSC(C=O)N(C)C  0
CS/C(=C\O)N(C)C  11
C[N+](C)(C)C([S-])C=O  58
CSC(O)[C]N(C)C  142
CN(C)[C-]1C(O)[S+]1C  234